[1,3] hydrogen shift: 8 computed examples (electronic energies, gas phase; closed-shell steps only; from a machine-learned potential, ±0.6 kcal/mol)

reaction energy in kcal/mol
CCSC(=S)NCSC | CCS/C(S)=N\CSC | 16
C#CPC(=O)C(C)CC | C#C/P=C(/O)C(C)CC | 6
CC(CN)(CO)C(N)=O | CC(CN)(CO)C(=N)O | 15
C/C(NO)=C(\F)C#N | C/C(=N\O)C(F)C#N | -11
C=NN/C(=C/N)CC | C=N/N=C(\CC)CN | -7
O=NCC(=O)Cl | O=C(Cl)/C=N\O | -12
C[C@@H]1C[C@](C)(CC=S)O1 | C[C@@H]1C[C@](C)(/C=C/S)O1 | 1
O=C1CCOCO1 | OC1=CCOCO1 | 18